Computed activation energies (electronic energies, gas phase; machine-learned potential, ±3 kJ/mol)

Reactant: C=C(N)C(=[SH+])O[BH2-]C1CCO1
Product: C/C(N)=C(/S)OBC1CCO1
Barrier: 102 kJ/mol